Calculated reactions, lowest barriers found (gas phase, electronic energies; from a machine-learned potential)

product, reaction energy, barrier (kcal/mol)

# CC1SCCC1=C=O
C/C=C1\CCSC1=O	-17.2 ± 0.6	50.4 ± 0.6
C/C=C(/C#[O+])CC[S-]	+57.2 ± 2.1	60.1 ± 2.1
C=CC(=C=O)CCS	+14.9 ± 0.6	60.3 ± 2.1
C=CSCCC#CO	+48.9 ± 0.6	65.5 ± 0.6
CC(=O)C1=CSCC1	-13.8 ± 0.6	72.8 ± 0.6
O=C=C1CCSCC1	-2.1 ± 0.6	91.4 ± 0.6